Easiest reactions found, calculated (gas phase, no zero-point energy; machine-learned potential, ±0.6 kcal/mol)

reaction, barrier, reaction energy (kcal/mol)
C#C[C@@H]1C(=C)[C@@]12O[C@H]2F>>C#C[C@]1(C=C=C)O[C@H]1F,40.2,-15.5
C#C[C@@H]1C(=C)[C@@]12O[C@H]2F>>C#C[C@@H]1C(=C)[C@@]1(F)C=O,54.8,-23.2
C#C[C@@H]1C(=C)[C@@]12O[C@H]2F>>C#CC1=C(C(O)F)C1=C,63.2,-9.9